Calculated reactions, lowest barriers found (gas phase, no zero-point energy; relative to the pair in contact; products in contact; closed-shell steps only)

{
 "reactant": "CC(=C=O)C1CO1.C[S-]",
 "reactions_kcal_mol": [
  {
   "product": "CSCC([O-])C(C)=C=O",
   "barrier": 11.4,
   "reaction_energy": -18.1,
   "error": 0.6
  },
  {
   "product": "CSC(C[O-])C(C)=C=O",
   "barrier": 13.7,
   "reaction_energy": -9.4,
   "error": 0.6
  }
 ]
}

* * *

{
 "reactant": "O=C=CCc1ccco1.[Br-]",
 "reactions_kcal_mol": [
  {
   "product": "O=C=CC/C(Br)=C\\C=C/[O-]",
   "barrier": 57.7,
   "reaction_energy": 33.7,
   "error": 0.8
  },
  {
   "product": "O=C=CBr.[CH2-]c1ccco1",
   "barrier": 74.1,
   "reaction_energy": 68.2,
   "error": 2.1,
   "type": "substitution at carbon"
  }
 ]
}